Calculated relative energies of isomers, kcal/mol (gas phase, no zero-point energy; best shapes found)

C=C(CO)C(N)CBr < CC(N)(Br)C1COC1 < NC(CBr)C1COC1
0.0, 3.3 ± 0.6, 11.0 ± 0.6

---

CC(C)=C(F)C1NS1 < CC(C)=C(F)/C=[NH+]\[S-] < CC(C)=C(F)[CH-][S+]=N
0.0, 0.3 ± 0.6, 7.5 ± 0.6

---

C=C(C=O)CC/C=C\S < C=C(C=O)CC/C=C/S < C[C@@]12CCC1=CS[C@@H]2O < C[C@@]1(C=O)CC[C@H]1C=S < CC(=C=O)CC/C=C/S < CC1(C=O)CC/C1=C/S < C=CC(C)(C=O)/C=C\S < C/C(=C\O)CCC=C=S < CC12CCC1=CSOC2
0.0, 1.2 ± 0.6, 3.5 ± 0.6, 4.2 ± 0.6, 5.0 ± 0.6, 5.2 ± 0.6, 7.2 ± 0.6, 11.0 ± 0.6, 15.5 ± 0.6

---

O=CC1=C(Cl)SCC1 < O=C1[C@@H]2CCS[C@]12Cl < [O-]C1=CCC[S+]=C1Cl < S=C(Cl)[C@@]12CC[C@@H]1O2 < ClC1=C2OC2CCS1
0.0, 28.7 ± 0.6, 38.3 ± 2.1, 45.6 ± 0.6, 50.6 ± 0.6

---

CC1=C(Cl)CCNC1 < C=C/C(Cl)=C(/C)CN < C=NCC/C(Cl)=C/C < C=NCC(C)C(=C)Cl
0.0, 15.1 ± 0.6, 16.9 ± 0.6, 18.4 ± 0.6

---

C=CC=C=CC(C=O)CCl < C#C/C=C/CC(C=O)CCl < C#CC(C=C)O/C=C/CCl < C=CC1=C=CC(CCCl)O1
0.0, 2.0 ± 0.7, 24.1 ± 0.7, 31.3 ± 0.7

---

CP1C(F)=CCCNC1(C)C < C=C=C=P(C)(F)C(C)(C)NC < C=C=C(F)P(C)C(C)(C)NC < C=C1[C-](F)P(C)C(C)(C)[NH+]1C
0.0, 18.1 ± 0.8, 31.1 ± 0.8, 51.7 ± 0.8

---

O=C1OCC[SiH](S)O1 < C=C[SiH](S)OC(=O)O < CCOC(=O)O[SiH]=S < OC1=[O+][SiH]([S-])CCO1 < O=COCC[Si](=O)S < O=C1OCC[SiH]([S-])[OH+]1
0.0, 1.0 ± 0.6, 17.5 ± 0.6, 19.5 ± 0.6, 21.4 ± 0.6, 32.6 ± 0.6

---

[BH2-]=C1CCN=[S+]1 < BC(=C)SN=C < C=N[S+]1[BH-]2CC21 < [BH2-]=C1C[N+](=C)S1
0.0, 8.1 ± 0.4, 10.9 ± 0.4, 43.5 ± 0.4

---

C=C/C=C/CC(N)C=O ≈ C=C[C@@H]1OC=C(N)[C@H]1C < C=CC(C=C)OCC=N < C=CC(C=C)O/C=C/N < N/C=C/O[C@@H]1[C@@H]2CC[C@@H]21
0.0, 0.0, 22.2 ± 0.6, 24.1 ± 0.6, 33.6 ± 0.6